Calculated reactions (electronic energies, gas phase; relative to the pair in contact; from a machine-learned potential, ±0.7 kcal/mol)

C[C:3]#C[CH2:1][Cl:2].[O-][N+]([O-])=[CH2:4]>>C[C:3](=C=[CH2:1])[CH2:4][N+](=O)[O-].[Cl-:2]
broken C1-Cl2; formed C3-C4
activation energy 15.8 kcal/mol

C=[N+]([O-])[O-:3].CC#C[CH2:1][Cl:2]>>C=[N+]([O-])[O:3][CH2:1]C#CC.[Cl-:2]
broken C1-Cl2; formed C1-O3
activation energy 16.1 kcal/mol

C=[N+]([O-])[O-:4].C[C:3]#C[CH2:1][Cl:2]>>C=[N+]([O-])[O:4][C:3](C)=C=[CH2:1].[Cl-:2]
broken C1-Cl2; formed C3-O4
activation energy 18.9 kcal/mol

CC#C[CH2:1]Cl.[O-][N+]([O-])=[CH2:2]>>C[C-]=C=[CH:1]Cl.O=[N+]([O-])[CH3:2]
broken C1-H3; formed H3-C2
activation energy 21.5 kcal/mol


C[CH:3]=[O:4].[N-]=C=[N:1]C[c:2]1ccncc1>>C[CH:3]1[N:1](C#N)C[C:2]2(C=C[N-]C=C2)[O:4]1
formed N1-C3, C2-O4
activation energy 16.7 kcal/mol

C[CH:3]=[O:4].[N-]=C=NCc1c[cH:2]nc[cH:1]1>>C[C@H:3]1[C@H:1]2C=N[C@H:2](C=C2CN=C=[N-])[O:4]1
formed C1-C3, C2-O4
activation energy 41.6 kcal/mol